Calculated reactions, lowest barriers found (electronic energies, gas phase; products apart)

Reactant: C=C(CC(C)C)N(C)O
Product: C/C(CC(C)C)=[N+](/C)[O-]
Barrier: 27.5 ± 0.6 kcal/mol
Reaction energy: -5.8 ± 0.6 kcal/mol

Reactant: C=C(CC(C)C)N(C)O
Product: C=C(C)N(C)O.C=CC
Barrier: 61.1 ± 0.6 kcal/mol
Reaction energy: 24.4 ± 0.6 kcal/mol

Reactant: C=C(CC(C)C)N(C)O
Product: CC(C)CC1(C)ON1C
Barrier: 64.7 ± 0.7 kcal/mol
Reaction energy: 2.7 ± 0.6 kcal/mol

Reactant: C=C(CC(C)C)N(C)O
Product: C=C([CH-]C(C)C)[NH+](C)O
Barrier: 73.3 ± 0.6 kcal/mol
Reaction energy: 52.3 ± 0.7 kcal/mol

Reactant: C=C(CC(C)C)N(C)O
Product: C[C@H]1CC[C@@H](N(C)O)C1
Barrier: 113.2 ± 0.8 kcal/mol
Reaction energy: -13.3 ± 0.6 kcal/mol

Reactant: COc1c(N=O)cnn1N
Product: CO/N=C1/C=NN(N)C1=O
Barrier: 53.2 ± 0.8 kcal/mol
Reaction energy: -10.1 ± 0.7 kcal/mol

Reactant: COc1c(N=O)cnn1N
Product: NN1N=C/C(=N/O)C12CO2
Barrier: 54.6 ± 2.1 kcal/mol
Reaction energy: 13.4 ± 0.7 kcal/mol

Reactant: COc1c(N=O)cnn1N
Product: CO[C-]1C(N=O)=CN[N+]1=N
Barrier: 60.0 ± 0.7 kcal/mol
Reaction energy: 36.3 ± 0.7 kcal/mol

Reactant: COc1c(N=O)cnn1N
Product: CN([O-])C1=CN=[N+](N)C1=O
Barrier: 66.6 ± 0.7 kcal/mol
Reaction energy: -17.4 ± 0.7 kcal/mol

Reactant: COc1c(N=O)cnn1N
Product: NN1N=CC2=NOCOC21
Barrier: 86.2 ± 2.1 kcal/mol
Reaction energy: 1.9 ± 0.7 kcal/mol

Reactant: COCCC1=CC(=N)C1
Product: C=C(C=C=N)CCOC
Barrier: 33.8 ± 0.6 kcal/mol
Reaction energy: 0.9 ± 0.6 kcal/mol

Reactant: COCCC1=CC(=N)C1
Product: COCC/C(C)=C/C#N
Barrier: 79.2 ± 0.6 kcal/mol
Reaction energy: -25.8 ± 0.6 kcal/mol

Reactant: COCCC1=CC(=N)C1
Product: COC/C=C1/C=C(N)C1
Barrier: 83.1 ± 0.7 kcal/mol
Reaction energy: 1.6 ± 0.6 kcal/mol

Reactant: COCCC1=CC(=N)C1
Product: C=C(CC#N)CCOC
Barrier: 84.9 ± 0.7 kcal/mol
Reaction energy: -20.8 ± 0.6 kcal/mol

Reactant: COCCC1=CC(=N)C1
Product: COCCC1=CC(N)=C1
Barrier: 99.1 ± 0.6 kcal/mol
Reaction energy: 36.9 ± 0.6 kcal/mol